Easiest reactions found, calculated (gas phase, no zero-point energy; relative to separate molecules; from a machine-learned potential, ±4 kJ/mol)

reaction, barrier, reaction energy (kJ/mol)
C/N=C(/F)N=N.CC(=O)/N=C/N >> C/N=C(F)\N=[NH+]\C(N)/N=C(/C)[O-]  65  +63
C/N=C(/F)N=N.CC(=O)/N=C/N >> C/N=C(/F)N(N)N(C=N)C(C)=O  126  -3
C/N=C(/F)N=N.CC(=O)/N=C/N >> C=NC(F)(N=N)N(CN)C(C)=O  141  -30